Computed reactions and their energies (gas phase, electronic energies; reactants and products apart; machine-learned potential, ±0.6 kcal/mol)

CC(=O)NCC(=O)Cl.P

| product | reaction energy (kcal/mol) |
|---|---|
| CC(=O)NCC(=O)[PH3]Cl | 6.0 |
| CC(=O)NCC=O.PCl | -4.2 |